Isomers, calculated energies in kcal/mol (gas phase, no zero-point energy; best shapes found; machine-learned potential, ±0.7 kcal/mol)

isomer,energy
C=C(C)C(COC=O)N(C)C,0.0
C=C1C[C@H](O)OC[C@H]1N(C)C,2.7
C=C(CC=O)C(CO)N(C)C,12.5
C=C(/C=C/O)C(CO)N(C)C,16.7
C=C1C[C@H](O)O[CH-][C@H]1[NH+](C)C,71.5

---

isomer,energy
C[Si@@H]1OP(C)[C@H](Cl)[C@H]2C=C21,0.0
C[Si@@H]1[C@@H]2[C@H]1C(=O)P(C)[C@@H]2Cl,17.0
C[Si@H]1C(=O)[C@H]2[C@@H]1[C@@H](Cl)P2C,24.8
C/[SiH]=C1\C=CC(Cl)P(C)O1,29.5
C[Si@H]1C2=C[C@@H]1[C@@H](Cl)P(C)O2,62.9

---

isomer,energy
C[C@H]1CC=C(P(C)C)C[C@H]1CCl,0.0
C=C[C@H]1C[C@@H](P(C)C)CC[C@H]1Cl,2.2
C=C[C@H](CCl)C[C@H](C=C)P(C)C,25.5
C=C[C@@H]([C@@H]1CC[C@@H]1CCl)P(C)C,28.3

---

isomer,energy
CS(=O)C(Br)CCCCl,0.0
C[S+](O)[C-](Br)CCCCl,28.0
[CH2-][S+](O)C(Br)CCCCl,29.6
C[S+]([CH-]CCCCl)OBr,57.3